Calculated reactions, lowest barriers found (gas phase, no zero-point energy; reactants and products apart; closed-shell steps only; from a machine-learned potential)

O=C1COCCON1

| product | barrier (kcal/mol) | reaction energy (kcal/mol) | kind |
|---|---|---|---|
| OC1=NOCCOC1 | 44.6 ± 0.6 | 7.8 ± 0.6 | [1,3] hydrogen shift |
| N=C(O)COCC=O | 59.8 ± 0.6 | -26.4 ± 0.6 |  |
| OC1=COCCON1 | 68.8 ± 0.6 | 22.7 ± 0.6 | [1,3] hydrogen shift |
| C=COCC(=O)NO | 76.7 ± 0.6 | 3.8 ± 0.6 |  |
| C=CONC(=O)CO | 80.5 ± 0.6 | 7.8 ± 0.6 |  |

C=C(O[SiH2]N)C(F)(Cl)CS

| product | barrier (kcal/mol) | reaction energy (kcal/mol) | kind |
|---|---|---|---|
| C[C@@]1(O[SiH2]N)SC[C@@]1(F)Cl | 39.5 ± 0.8 | -5.5 ± 0.7 |  |
| C/C(O[SiH2]N)=C(/F)Cl.C=S | 43.0 ± 0.7 | 31.2 ± 0.7 |  |
| C=C(O[SiH2]N)/C(Cl)=C/S.F | 49.6 ± 0.7 | 8.1 ± 0.7 | loss of hydrogen fluoride |
| C=C(O[SiH2]N)C(F)(S)CCl | 55.1 ± 0.7 | 1.6 ± 0.7 |  |
| F[C@@](Cl)(CS)[C@H]1CN[SiH2]O1 | 93.4 ± 0.7 | -0.4 ± 0.7 |  |

CC1(C)CCC(=S)C1=O

| product | barrier (kcal/mol) | reaction energy (kcal/mol) | kind |
|---|---|---|---|
| CC1(C)CC=C(S)C1=O | 60.7 ± 0.7 | -9.3 ± 0.6 | [1,3] hydrogen shift |
| C=CC(C)(C)C(=O)C=S | 68.2 ± 0.7 | 25.1 ± 0.7 |  |
| C=C(C)CCC(=S)C=O | 77.2 ± 0.7 | 20.5 ± 0.6 |  |

CO[C@@H]1[C@H](C)N1N

| product | barrier (kcal/mol) | reaction energy (kcal/mol) | kind |
|---|---|---|---|
| COCC(C)N=N | 60.4 ± 0.5 | -11.4 ± 0.5 |  |
| COC1[C-](C)N1[NH3+] | 68.1 ± 0.5 | 60.8 ± 0.5 | [1,3] hydrogen shift |

CN(N)CC=O.C[C@@H]1[C@H]2C[C@@]12P

| product | barrier (kcal/mol) | reaction energy (kcal/mol) | kind |
|---|---|---|---|
| C[C@@H]1[C@H]2C[C@@]12P[C@@H](O)CN(C)N | 39.2 ± 0.8 | -15.9 ± 0.8 | addition |

CCOC/C=C/C(C)Br

| product | barrier (kcal/mol) | reaction energy (kcal/mol) | kind |
|---|---|---|---|
| C=CCC(C)Br.CC=O | 48.1 ± 0.7 | 4.0 ± 0.6 | loss of acetaldehyde |
| Br.C=C/C=C/COCC | 50.8 ± 0.6 | 19.5 ± 0.7 | loss of hydrogen bromide |
| Br.C/C=C\C=C\OCC | 51.9 ± 0.7 | 13.5 ± 0.7 | loss of hydrogen bromide |
| C=C.CC(Br)/C=C/CO | 71.2 ± 0.6 | 18.3 ± 0.6 | loss of ethylene |
| CCOC/C=C/CCBr | 73.6 ± 0.7 | 2.2 ± 0.6 |  |
| C/C=C/C(C)Br.CC=O | 74.4 ± 2.1 | 1.8 ± 0.6 | loss of acetaldehyde |
| C=C=CC(C)Br.CCO | 77.7 ± 0.6 | 27.0 ± 0.6 | loss of ethanol |